Computed activation energies (electronic energies, gas phase; relative to the pair in contact; machine-learned potential, ±3 kJ/mol)

Start: C[Si](C)(F)Cc1ccco1.[Cl-]

| product | barrier (kJ/mol) | kind |
|---|---|---|
| C[Si](C)(Cl)[CH-]c1ccco1.F | 169 |  |
| C[Si](C)(F)Cl.[CH2-]c1ccco1 | 223 | substitution at silicon |

Start: CN(C)/C=C(\[O-])Cl.F

| product | barrier (kJ/mol) | kind |
|---|---|---|
| CN(C)CC(=O)F.[Cl-] | 63 |  |
| CN(C)C(=O)CF.[Cl-] | 374 |  |